Computed reactant, transition state and product (gas phase, no zero-point energy; ±2 kJ/mol)

OC1CCON=C1Cl → N=C(Cl)C(O)CC=O

14
reactant, positions in Å
O 1.447 1.070 -0.651
C 0.411 0.801 0.276
C 0.555 -0.634 0.742
C -0.116 -1.513 -0.283
O -1.517 -1.230 -0.348
N -1.839 0.094 -0.601
C -0.944 0.968 -0.353
Cl -1.361 2.602 -0.752
H 1.286 1.934 -1.040
H 0.466 1.493 1.121
H 1.613 -0.871 0.837
H 0.073 -0.763 1.710
H -0.069 -2.568 -0.033
H 0.321 -1.347 -1.271

14
transition state, 225 kJ/mol above the reactant
O 1.431 1.542 0.184
C 0.255 0.771 0.181
C 0.696 -0.680 0.263
C -0.464 -1.686 0.282
O -1.702 -1.141 0.508
N -1.169 0.239 -1.780
C -0.583 1.063 -1.062
Cl -0.758 2.780 -1.435
H 1.189 2.472 0.141
H -0.391 1.022 1.027
H 1.358 -0.881 -0.579
H 1.296 -0.761 1.169
H -0.330 -2.421 1.092
H -0.503 -2.284 -0.635

14
product, -115 kJ/mol relative to the reactant
O 1.387 1.507 0.144
C 0.219 0.710 0.178
C 0.686 -0.710 0.419
C -0.393 -1.645 0.885
O -1.547 -1.323 1.039
N -0.999 0.033 -1.933
C -0.580 0.874 -1.103
Cl -0.950 2.564 -1.404
H 1.123 2.413 -0.037
H -0.441 1.015 0.997
H 1.176 -1.128 -0.464
H 1.457 -0.684 1.193
H -0.066 -2.678 1.094
H -0.745 -0.913 -1.655

Bond lengths, start to saddle to product (Å; atoms in order): C4–H14 1.09, 1.10, 2.67; O5–N6 1.39, 2.72, 3.31; N6–H14 2.68, 2.85, 1.02


COC1(N)CC1=S → C=C([S-])C(=[NH2+])OC (ring opening)

14
reactant, positions in Å
C -0.494 1.873 -0.474
O -0.130 1.040 0.621
C 0.276 -0.223 0.212
N 1.456 -0.257 -0.578
C -0.056 -1.306 1.235
C -0.795 -1.205 -0.042
S -1.980 -1.721 -0.979
H -1.368 1.470 -0.988
H 0.334 1.967 -1.174
H -0.731 2.845 -0.052
H 1.401 -0.906 -1.346
H 2.293 -0.415 -0.038
H 0.651 -2.118 1.338
H -0.581 -1.011 2.135

14
transition state, 41 kJ/mol above the reactant
C -0.490 1.934 -0.117
O 0.205 0.949 0.659
C 0.322 -0.230 -0.025
N 1.389 -0.265 -0.890
C -0.334 -1.437 1.188
C -0.757 -1.177 -0.148
S -1.256 -2.104 -1.395
H -1.505 1.597 -0.328
H 0.037 2.126 -1.051
H -0.513 2.831 0.490
H 1.466 -1.109 -1.435
H 2.255 0.080 -0.507
H -0.066 -2.451 1.458
H -0.475 -0.713 1.973

14
product, -69 kJ/mol relative to the reactant
C -0.471 1.768 0.537
O 0.746 1.020 0.310
C 0.700 -0.113 -0.361
N 1.728 -0.351 -1.117
C -0.997 -1.279 0.887
C -0.351 -1.145 -0.303
S -0.455 -2.150 -1.697
H -1.198 1.193 1.091
H -0.883 2.068 -0.423
H -0.153 2.637 1.099
H 1.616 -1.203 -1.683
H 2.460 0.329 -1.232
H -1.695 -2.090 1.023
H -0.772 -0.653 1.739

Changing bonds at start, saddle and product (Å; atoms numbered as listed): C3–C5 1.53, 1.83, 2.41